Calculated reactions, lowest barriers found (electronic energies, gas phase; products apart)

CC12CCN=C1CNO2

| product | barrier (eV) | reaction energy (eV) | kind |
|---|---|---|---|
| CC1=C(C[NH+]=O)[N-]CC1 | 1.66 ± 0.09 | 1.37 ± 0.09 | ring opening |
| C=C1CCN=C1CNO | 3.01 ± 0.03 | 0.05 ± 0.03 |  |
| CC1=C(CNO)N=CC1 | 3.18 ± 0.03 | -0.01 ± 0.03 |  |
| CC1=CCN=C1CNO | 3.18 ± 0.03 | -0.17 ± 0.03 |  |
| C.C1=NC2=C(C1)ONC2 | 3.40 ± 0.03 | 1.10 ± 0.03 | loss of methane |
| C=NOC1(C)C=NCC1 | 5.04 ± 0.03 | 0.07 ± 0.03 |  |